Calculated start, saddle point and product (gas phase, no zero-point energy; ±1.4 kcal/mol)

C=C1CC(N)[SiH2]C1=C=CSC → C=[S+][CH-]/C=C1\[SiH2]C(N)CC1=C ([1,4] hydrogen shift)

Reactant (Å):
C 0.326 0.151 2.237
C 0.879 0.106 1.021
C 2.137 -0.661 0.682
C 1.934 -1.379 -0.671
N 1.069 -2.561 -0.604
Si 1.101 -0.026 -1.699
C 0.294 0.747 -0.193
C -0.652 1.657 -0.184
C -1.619 2.540 -0.206
S -3.335 2.161 -0.262
C -3.260 0.368 -0.280
H 0.782 -0.361 3.074
H -0.585 0.707 2.417
H 2.395 -1.368 1.473
H 2.968 0.048 0.588
H 2.896 -1.688 -1.080
H 1.432 -3.218 0.077
H 0.144 -2.307 -0.276
H 2.076 0.877 -2.343
H 0.128 -0.513 -2.694
H -1.409 3.601 -0.193
H -4.289 0.017 -0.315
H -2.723 0.016 -1.158
H -2.775 -0.005 0.621

Transition state (Å), 41.1 kcal/mol above it:
C 0.261 -0.113 2.289
C 0.788 -0.051 1.056
C 2.091 -0.729 0.676
C 2.005 -1.222 -0.786
N 1.181 -2.422 -0.969
Si 1.169 0.258 -1.612
C 0.169 0.650 -0.084
C -1.041 1.258 -0.012
C -1.744 2.240 -0.654
S -3.447 2.101 -0.533
C -3.406 0.509 0.126
H 0.745 -0.679 3.072
H -0.655 0.407 2.536
H 2.321 -1.551 1.357
H 2.904 -0.000 0.760
H 3.002 -1.432 -1.172
H 1.514 -3.166 -0.366
H 0.225 -2.241 -0.685
H 2.144 1.323 -1.936
H 0.348 -0.043 -2.800
H -1.323 3.121 -1.116
H -4.233 0.268 0.784
H -3.109 -0.278 -0.557
H -2.002 0.704 0.652

Product (Å), at 17.3 kcal/mol:
C 0.100 -1.356 1.881
C 0.682 -0.674 0.882
C 2.149 -0.804 0.536
C 2.276 -0.964 -0.997
N 1.919 -2.296 -1.496
Si 1.025 0.316 -1.615
C -0.026 0.198 -0.074
C -1.223 0.795 0.195
C -1.953 1.572 -0.737
S -3.372 2.380 -0.460
C -3.882 2.300 1.094
H 0.682 -1.996 2.530
H -0.963 -1.294 2.066
H 2.613 -1.643 1.060
H 2.669 0.109 0.843
H 3.296 -0.747 -1.313
H 2.472 -3.000 -1.021
H 0.953 -2.511 -1.279
H 1.619 1.659 -1.797
H 0.323 -0.071 -2.855
H -1.622 1.687 -1.760
H -4.833 2.772 1.278
H -3.340 1.811 1.886
H -1.658 0.668 1.183

Changing bonds at start, saddle and product (Å; atoms numbered as listed): C11–H24 1.09, 1.51, 2.76; C8–H24 2.81, 1.29, 1.09


CC1(C)ONS1 → CC(C)=O.N=S (retro-[2+2] cycloaddition)

Reactant (Å):
C -1.342 0.386 -0.634
C -0.047 0.068 0.062
C 1.171 0.246 -0.817
O -0.080 -1.262 0.617
N 0.585 -0.936 1.891
S 0.181 0.808 1.727
H -1.333 1.416 -0.990
H -2.182 0.244 0.039
H -1.453 -0.274 -1.495
H 1.269 1.286 -1.126
H 1.066 -0.379 -1.704
H 2.066 -0.050 -0.276
H -0.068 -1.315 2.577

Transition state (Å), 26.1 kcal/mol above it:
C -1.394 0.490 -0.724
C -0.186 -0.041 0.011
C 1.104 0.099 -0.774
O -0.437 -1.355 0.430
N 0.837 -0.761 1.942
S 0.007 0.657 1.737
H -1.213 1.501 -1.086
H -2.271 0.478 -0.082
H -1.584 -0.153 -1.584
H 1.305 1.145 -1.001
H 0.999 -0.453 -1.708
H 1.934 -0.320 -0.214
H 0.729 -1.049 2.922

Product (Å), at -22.7 kcal/mol:
C -1.461 0.623 -1.233
C -0.616 -0.346 -0.450
C 0.854 -0.372 -0.772
O -1.093 -1.054 0.413
N 1.609 0.057 2.674
S 0.096 0.470 2.678
H -1.060 1.631 -1.122
H -2.487 0.590 -0.881
H -1.423 0.374 -2.293
H 1.309 0.551 -0.407
H 1.014 -0.417 -1.848
H 1.330 -1.215 -0.282
H 1.760 -0.656 3.394

Changing bonds at start, saddle and product (Å; atoms numbered as listed): C2–S6 1.84, 1.87, 3.31; O4–N5 1.47, 2.06, 3.69